Computed reactions and their energies (electronic energies, gas phase; reactants and products apart; closed-shell steps only; machine-learned potential, ±0.8 kcal/mol)

C[PH:1]C(N)F.FNCC=[C:3]=[CH2:2]>>C[P:1](C(N)F)/[C:3](=C/CNF)[CH3:2]
broken P1–H4; formed P1–C3, H4–C2
reaction energy -40.4 kcal/mol

---

N#COC#CC1=C[CH2:1][CH2:2][CH2:3][O:4]1>>N#COC#CC(C=[CH2:1])=[O:4].[CH2:2]=[CH2:3]
broken C1–C2, C3–O4
reaction energy 30.4 kcal/mol

N#CO[C:1]#C[C:2]1=CCC[CH2:3][O:4]1>>N#CO[CH:1]=C=[C:2]=CCC[CH:3]=[O:4]
broken C2–O4, C3–H5; formed C1–H5
reaction energy -3.6 kcal/mol

N#COC#CC1=[CH:1]C[CH2:2][CH2:3][O:4]1>>N#COC#CC([CH2:1]C[CH:2]=[CH2:3])=[O:4]
broken C2–H5, C3–O4; formed C1–H5
reaction energy 5.6 kcal/mol

N#COC#CC1=CC[CH2:1][CH2:2][O:3]1>>N#COC#C/C(=C/C[CH:1]=[CH2:2])[OH:3]
broken C1–H4, C2–O3; formed O3–H4
reaction energy 13.6 kcal/mol